Easiest reactions found, calculated (electronic energies, gas phase; reactants and products apart; closed-shell steps only)

Start: COC(C)[SiH3]
→ CC[SiH2]OC: Ea = 56 ± 1 kcal/mol   ΔE = -43 ± 1 kcal/mol
→ C=C[SiH3].CO: Ea = 65 ± 1 kcal/mol   ΔE = 13 ± 1 kcal/mol  (loss of methanol)
→ CC1OC[SiH2]1.[H][H]: Ea = 84 ± 1 kcal/mol   ΔE = 30 ± 1 kcal/mol  (loss of hydrogen)

* * *

Start: C[C@@]12CN[C@@](F)(C1)OC2
→ CC1(CO)CN=C(F)C1: Ea = 54 ± 1 kcal/mol   ΔE = 1 ± 1 kcal/mol
→ CC1(CO)C=C(F)NC1: Ea = 64 ± 1 kcal/mol   ΔE = 11 ± 1 kcal/mol
→ C[C@]12[CH-][C@](F)([NH2+]C1)OC2: Ea = 75 ± 1 kcal/mol   ΔE = 64 ± 1 kcal/mol  (hydrogen shift)
→ CC1(C)CN=C(F)OC1: Ea = 89 ± 1 kcal/mol   ΔE = -3 ± 1 kcal/mol
→ CC12CN=C(C1)OC2.F: Ea = 92 ± 1 kcal/mol   ΔE = 80 ± 1 kcal/mol  (loss of hydrogen fluoride)

* * *

Start: C[Si](C)(Cl)CCCl.Cl
→ C.C[Si](Cl)(Cl)CCCl: Ea = 46 ± 1 kcal/mol   ΔE = -25 ± 1 kcal/mol

* * *

Start: N[SiH](Br)C1(C=O)CC1
→ N[SiH](Br)OC=C1CC1: Ea = 37 ± 1 kcal/mol   ΔE = 0 ± 1 kcal/mol  ([1,3] shift of a group)
→ N[SiH](Br)C1=COCC1: Ea = 51 ± 1 kcal/mol   ΔE = -6 ± 1 kcal/mol  ([1,3] shift of a group)
→ C=C/C(=C\O)[SiH](N)Br: Ea = 60 ± 1 kcal/mol   ΔE = 2 ± 1 kcal/mol
→ CCC(=C=O)[SiH](N)Br: Ea = 62 ± 2 kcal/mol   ΔE = -10 ± 1 kcal/mol
→ C=O.N[Si](Br)=C1CC1: Ea = 75 ± 1 kcal/mol   ΔE = 68 ± 1 kcal/mol  (loss of formaldehyde)
→ N=[SiH]Br.O=CC1CC1: Ea = 83 ± 1 kcal/mol   ΔE = 57 ± 1 kcal/mol

* * *

Start: C=NOC(C)OC=N
→ C=CON=C.NC=O: Ea = 48 ± 1 kcal/mol   ΔE = 10 ± 1 kcal/mol
→ C=NOC(C)NC=O: Ea = 52 ± 1 kcal/mol   ΔE = -13 ± 1 kcal/mol  ([1,3] shift of a group)
→ C#N.CC(O)OC=N: Ea = 57 ± 1 kcal/mol   ΔE = -30 ± 1 kcal/mol  (loss of hydrogen cyanide)
→ C=CON=C.N=CO: Ea = 59 ± 1 kcal/mol   ΔE = 21 ± 1 kcal/mol
→ C=COC=N.CN=O: Ea = 66 ± 1 kcal/mol   ΔE = 37 ± 1 kcal/mol
→ C#N.C=NOC(C)O: Ea = 67 ± 1 kcal/mol   ΔE = 9 ± 1 kcal/mol  (loss of hydrogen cyanide)

* * *

Start: C#CN1CCN1.C=C(Cl)C(F)=S
→ F/C([S-])=C(/Cl)CC=C=[N+]1CCN1: Ea = 8 ± 1 kcal/mol   ΔE = -14 ± 1 kcal/mol  (addition)

* * *

Start: CSN/C(SS)=C(\C)Cl
→ CSNC(=S=S)C(C)Cl: Ea = 30 ± 1 kcal/mol   ΔE = -11 ± 1 kcal/mol  ([1,4] hydrogen shift)
→ C=S.CC(Cl)C(=N)SS: Ea = 33 ± 1 kcal/mol   ΔE = 8 ± 1 kcal/mol
→ C=C(Cl)C(=N)SS.CS: Ea = 41 ± 2 kcal/mol   ΔE = 7 ± 1 kcal/mol  (loss of methanethiol)
→ C=C(Cl)C(=S)NSC.S: Ea = 54 ± 1 kcal/mol   ΔE = 9 ± 1 kcal/mol  (loss of hydrogen sulfide)

* * *

Start: COCC[Si](C)(C)Cl.NN
→ C.COCC[Si](C)(Cl)NN: Ea = 58 ± 1 kcal/mol   ΔE = -16 ± 1 kcal/mol